Lowest calculated barriers found (gas phase, electronic energies; reactants and products apart; closed-shell steps only; machine-learned potential)

Reactions of C=N[C@@H](C)[C@H](C)CC

| product | barrier (kcal/mol) | reaction energy (kcal/mol) |
|---|---|---|
| C/C=C\C.C/C=N/C | 55.5 ± 0.6 | 20.4 ± 0.6 |
| C/C=N/C.C=CCC | 56.1 ± 0.6 | 21.8 ± 0.6 |

Reactions of C=C/N=C(\C)C(O)NC

| product | barrier (kcal/mol) | reaction energy (kcal/mol) |
|---|---|---|
| C=C/N=C(\C)C=O.CN | 42.2 ± 0.6 | 15.8 ± 0.6 |
| C=C(/N=C\C)C(O)NC | 46.4 ± 0.6 | 4.7 ± 0.6 |
| C=C/N=C(C)/C=N/C.O | 54.1 ± 0.6 | 10.0 ± 0.6 |

Reactions of C/C=C/C(N)=C=N

| product | barrier (kcal/mol) | reaction energy (kcal/mol) |
|---|---|---|
| CC1C=C(N)C1=N | 29.8 ± 0.5 | -10.2 ± 0.5 |
| CC/C=C(/N)C#N | 34.9 ± 0.6 | -28.3 ± 0.5 |
| C/C=C/C(=N)C=N | 47.4 ± 0.5 | -14.3 ± 0.5 |
| C=C/C=C(/N)[C]N | 58.9 ± 0.5 | 18.8 ± 0.5 |
| C/C=C/C1(N)C=N1 | 59.5 ± 0.5 | 11.8 ± 0.5 |
| CC/C=C(\[NH-])C#[NH+] | 61.4 ± 0.5 | 39.5 ± 2.1 |

Reactions of CC1(N)CC1.COC/C=C\N

| product | barrier (kcal/mol) | reaction energy (kcal/mol) |
|---|---|---|
| COCCC(N)NC1(C)CC1 | 59.7 ± 0.8 | -15.2 ± 0.8 |

Reactions of C#CC(=O)C#CC#CC

| product | barrier (kcal/mol) | reaction energy (kcal/mol) |
|---|---|---|
| CC1=C=C=C2C(=O)C2=C1 | 43.8 ± 0.4 | 11.5 ± 0.4 |
| C#CC#CC1=C(C)C1=O | 110.1 ± 0.4 | 2.7 ± 0.4 |

Reactions of CCOc1c(S)ooc1=O

| product | barrier (kcal/mol) | reaction energy (kcal/mol) |
|---|---|---|
| CCOC1(C(=O)S)OC1=O | 15.6 ± 2.1 | -39.6 ± 0.7 |
| CCOC1(C(O)=S)OC1=O | 48.1 ± 2.2 | -36.7 ± 0.7 |
| CCSc1ooc(=O)c1O | 54.2 ± 2.1 | -10.5 ± 0.7 |
| C=C.O=c1ooc(S)c1O | 62.0 ± 0.7 | 17.2 ± 0.7 |

Reactions of CC1(NO)NO1.NC(C=O)CO

| product | barrier (kcal/mol) | reaction energy (kcal/mol) |
|---|---|---|
| C[C@@]1(N(O)[C@@H](O)[C@H](N)CO)NO1 | 33.4 ± 0.9 | -15.0 ± 0.8 |

Reactions of CC1=CNC[SiH2]1

| product | barrier (kcal/mol) | reaction energy (kcal/mol) |
|---|---|---|
| CC1C=[NH+]C[SiH-]1 | 64.7 ± 0.4 | 37.9 ± 0.4 |
| C=[NH+][CH-]C(C)=[SiH2] | 70.0 ± 2.0 | 60.5 ± 2.1 |
| C/[SiH]=C(/C)C=N | 84.5 ± 0.4 | 19.9 ± 0.4 |
| C/N=C\C(C)=[SiH2] | 97.8 ± 0.5 | 40.2 ± 0.4 |